Reactions found by calculation (gas phase, electronic energies; closed-shell steps only; machine-learned potential)

c1ccc(C[C@H:2]2[C@H:1]3CCC[C@H:3]32)cc1>>c1ccc(C[CH2:2][C:1]2=[CH:3]CCC2)cc1
broken C1–H4, C2–C3; formed C2–H4
barrier 68.6 ± 2.1 kcal/mol, ΔE -11.1 ± 0.5 kcal/mol

Br[C@@H:2]1[C@H:1]2CCC[C@H:3]21>>Br[CH2:2][C:1]1=[CH:3]CCC1
broken C1–H4, C2–C3; formed C2–H4
barrier 66.8 ± 0.5 kcal/mol, ΔE -12.7 ± 0.5 kcal/mol

O=S([C@H]1[C@@H]2CCC[C@@H]21)([CH3:1])=[O:2]>>O=S(C1C2CCCC21)(=[CH2:1])[OH:2]
broken C1–H3; formed O2–H3
barrier 63.3 ± 0.7 kcal/mol, ΔE 47.3 ± 0.7 kcal/mol

CS(=O)(=O)[C@@H:2]1[C@H:1]2CCC[C@H:3]21>>CS(=O)(=O)[CH:2]=[C:3]1CCC[CH2:1]1
broken C1–C2, C3–H4; formed C1–H4
barrier 66.2 ± 2.1 kcal/mol, ΔE -2.9 ± 0.7 kcal/mol

CS(=O)([C@H:1]1[C@@H]2CCC[C@@H]21)=[O:2]>>CS(=O)(=[C:1]1C2CCCC21)[OH:2]
broken C1–H3; formed O2–H3
barrier 67.5 ± 0.7 kcal/mol, ΔE 56.0 ± 0.7 kcal/mol

CS(=O)([C@H:2]1[C@@H]2CCC[C@@H:1]21)=[O:3]>>CS1(=O)=[CH:2]C2CCC[CH:1]2[O:3]1
broken C1–C2; formed C1–O3
barrier 72.8 ± 0.7 kcal/mol, ΔE 33.9 ± 0.7 kcal/mol

CS(=O)([C@@H:1]1[C@H]2CC[CH2:3][C@H:2]21)=[O:4]>>CS(=O)(=[CH:1]C1CC[CH:3]=[CH:2]1)[OH:4]
broken C1–C2, C3–H5; formed O4–H5
barrier 82.8 ± 0.7 kcal/mol, ΔE 44.7 ± 0.7 kcal/mol

C1C[C@H:1]2[C@@H:2](C3CC3)[C@H:3]2C1>>C1C[CH2:1][C:3](=[CH:2]C2CC2)C1
broken C1–C2, C3–H4; formed C1–H4
barrier 66.4 ± 2.0 kcal/mol, ΔE -9.8 ± 0.4 kcal/mol

C=CC[C@H:1]1[C@H]2CC[CH2:3][C@H:2]21>>C=CC[CH2:1]C1CC[CH:3]=[CH:2]1
broken C1–C2, C3–H4; formed C1–H4
barrier 75.3 ± 2.0 kcal/mol, ΔE -8.4 ± 0.4 kcal/mol

C[C@@H:2]1[C@H:1]2CCC[C@H:3]21>>C[CH2:2][C:1]1=[CH:3]CCC1
broken C1–H4, C2–C3; formed C2–H4
barrier 73.2 ± 2.0 kcal/mol, ΔE -7.3 ± 0.3 kcal/mol

C[C@H:3]1[C@@H]2CC[CH2:1][C@@H:2]21>>C[CH2:3]C1CC[CH:1]=[CH:2]1
broken C1–H4, C2–C3; formed C3–H4
barrier 75.4 ± 0.3 kcal/mol, ΔE -5.2 ± 0.3 kcal/mol

C[C@H:2]1[C@H:1]2CCC[C@H:3]21>>C[CH:2]=[C:1]1CCC[CH2:3]1
broken C1–H4, C2–C3; formed C3–H4
barrier 66.6 ± 2.0 kcal/mol, ΔE -9.6 ± 0.3 kcal/mol

C1C[C@@H]2[C@H:1](C1)[C@@H:2]2[CH3:3]>>C1CC([CH:2]=[CH2:3])[CH2:1]C1
broken C1–C2, C3–H4; formed C1–H4
barrier 70.9 ± 2.0 kcal/mol, ΔE -6.0 ± 0.3 kcal/mol

FC(F)[C@@H:2]1[C@@H:1]2CCC[C@@H:3]21>>FC(F)[CH2:2][C:3]1=[CH:1]CCC1
broken C1–C2, C3–H4; formed C2–H4
barrier 65.5 ± 0.6 kcal/mol, ΔE -10.6 ± 0.6 kcal/mol

F[CH:3](F)[C@H:2]1[C@H]2CCC[C@H:1]21>>F[C:3](F)=[CH:2]C1CCC[CH2:1]1
broken C1–C2, C3–H4; formed C1–H4
barrier 73.4 ± 2.1 kcal/mol, ΔE -1.3 ± 0.6 kcal/mol